Computed reactions, easiest found (gas phase, electronic energies)

reactant: C=C=C1OSNC=C1OC
product: C=C=C(O)/C(=C\N=S)OC
reaction energy: 4.4 ± 2.1 kcal/mol
barrier: 38.6 ± 2.1 kcal/mol

reactant: C=C=C1OSNC=C1OC
product: C=C(C)C1=C([O-])C=[NH+]SO1
reaction energy: -8.2 ± 0.8 kcal/mol
barrier: 65.2 ± 0.7 kcal/mol

reactant: C=C=C1OSNC=C1OC
product: C#CC1=C(OC)CNSO1
reaction energy: 3.3 ± 0.7 kcal/mol
barrier: 72.0 ± 0.7 kcal/mol